Isomers by computed energy, kcal/mol (electronic energies, gas phase; best shapes found; machine-learned potential, ±0.6 kcal/mol)

| isomer | energy |
|---|---|
| C=C(C)C(=S)CNC | 0 |
| CNCC1=C(C)CS1 | 2 |
| [CH2-]C1=C(C[NH2+]C)SC1 | 54 |

---

| isomer | energy |
|---|---|
| C[C@@H]1C[C@@H]2CC[C@@]1(CF)[SiH2]2 | 0 |
| C[C@@H]1C[C@@H]([SiH3])CC/C1=C/F | 8 |
| C=CC[C@@H]1CC[C@@H](CF)[SiH2]1 | 10 |
| C[C@@H]1CC=CC[C@]1([SiH3])CF | 11 |
| CC(C)C1(CF)CCC=[SiH]1 | 32 |

---

| isomer | energy |
|---|---|
| C=C(N[SiH3])C(C)(F)Cl | 0 |
| C/C(Cl)=C(\CF)N[SiH3] | 3 |
| CC(Cl)/C(CF)=N/[SiH3] | 7 |
| C[C@@]1(Cl)[C@H](CF)N1[SiH3] | 20 |

---

| isomer | energy |
|---|---|
| S=C1OCSC1Cl | 0 |
| OCC1(Cl)SC1=S | 16 |
| OCSC(Cl)=C=S | 24 |

---

| isomer | energy |
|---|---|
| NC1CC(=O)CCO1 | 0 |
| CC(=O)CCOC=N | 9 |
| C=C1CCOC(N)O1 | 15 |
| C=C(O)CCOC=N | 21 |
| C=CC(=C)OC(N)O | 23 |
| C=C(CCO)OC=N | 24 |
| C=C=CCOC(N)O | 40 |

---

| isomer | energy |
|---|---|
| CCOC1=CC=NC1 | 0 |
| C=NCC#COCC | 52 |
| C=NC/C=[C-]/[O+]=C\C | 89 |

---

| isomer | energy |
|---|---|
| C=C1CSCCC1=O | 0 |
| CC1=C(O)C=CSC1 | 4 |
| C=C1CSCC=C1O | 7 |
| C[C@@]12CSC[C@@H]1C2=O | 22 |
| C=CC1(O)SCC1=C | 28 |
| C=CC(O)C(=C)C=S | 32 |
| OC1=C2CSCC1C2 | 49 |

---

| isomer | energy |
|---|---|
| C=C(C)/N=C/Br | 0 |
| CC1=NC(Br)C1 | 1 |
| BrCN=C1CC1 | 21 |

---

| isomer | energy |
|---|---|
| CCC(C)(C#N)C(Br)=C=C=N | 0 |
| C/C=C(C)/C=N\C(=N)C#CBr | 19 |
| CCC(C)=C=NC(=N)C#CBr | 28 |
| CCC1=C(/N=C(\N)C#CBr)C1 | 46 |

---

| isomer | energy |
|---|---|
| C=C/C(S/C=N/C)=C(\C)S | 0 |
| C=C(S)/C(=C/C)S/C=N/C | 2 |
| CC=C=C(S)CN(C)C=S | 7 |